Calculated relative energies of isomers, kcal/mol (gas phase, no zero-point energy; best shapes found; from a machine-learned potential, ±0.6 kcal/mol)

| isomer | energy |
|---|---|
| C=NSC(C)CCN | 0.0 |
| CC(S)CC/C=N/N | 3.5 |
| CC1CCCN(N)S1 | 4.4 |
| CC(S)CCCN=N | 8.4 |

| isomer | energy |
|---|---|
| C[C@H]1CN[C@H]2S[C@@H]12 | 0.0 |
| CC1=CC(S)NC1 | 4.2 |
| C/C(=C\C=S)CN | 13.1 |
| CC(=C=CS)CN | 29.9 |

| isomer | energy |
|---|---|
| C#C/N=C1\CCS\C1=N/C=O | 0.0 |
| C=C=NC1=CCOC=NC1=S | 7.3 |
| C=C=N[C@]12C[C@H]1OC=NC2=S | 13.9 |
| C#C/N=C1\CCOC=NC1=S | 16.8 |

| isomer | energy |
|---|---|
| CC[Si@]1(O)CCS[C@H]1O | 0.0 |
| CC[Si](O)(C=O)CCS | 15.7 |
| CC[Si](O)(C=S)CCO | 18.8 |
| C=C[Si@@](O)(CC)[C@H](O)S | 19.5 |
| CC[S+]1C(O)[Si]1([O-])CC | 33.2 |